Isomers, calculated energies in kcal/mol (gas phase, no zero-point energy; best shapes found)

| isomer | energy |
|---|---|
| CC(F)C(=O)CCO | 0 |
| CC(F)/C(O)=C/CO | 9 ± 1 |
| C/C(F)=C(\O)CCO | 11 ± 1 |

| isomer | energy |
|---|---|
| NC[C@@]1(Br)CCCN[C@@H](N)O1 | 0 |
| C=N[C@@H](N)O[C@](Br)(CC)CN | 15 ± 1 |
| CC[C@](Br)(CN)O[C@@H]1NN1C | 45 ± 1 |

| isomer | energy |
|---|---|
| N=C1CCNCC1O | 0 |
| CCC1=NNCC1O | 16 ± 1 |
| O[C@@]12CC[C@@H]1CNN2 | 29 ± 1 |
| CCC1=C(O)CNN1 | 30 ± 1 |
| OCCC1=CCNN1 | 33 ± 1 |
| OC1CNNC12CC2 | 40 ± 1 |
| OCCNN=C1CC1 | 60 ± 1 |

| isomer | energy |
|---|---|
| C=CC1=NOC(C)C1 | 0 |
| C=CCC1=NOCC1 | 7 ± 1 |
| C=CC/C(C=C)=N\O | 16 ± 1 |
| C=CC/C(C=C)=[NH+]/[O-] | 26 ± 1 |
| C=C/C=N/OCC=C | 27 ± 1 |
| C=CCC(C=C)N=O | 37 ± 1 |

| isomer | energy |
|---|---|
| C=C1NC(C)CS1 | 0 |
| C=C/N=C(\C)SC | 11 ± 1 |
| C=C(/N=C/C)SC | 16 ± 1 |
| CC(C)/N=C1/CS1 | 17 ± 1 |
| C=CNC(=C)SC | 19 ± 1 |

| isomer | energy |
|---|---|
| COC1=CCN=C1F | 0 |
| COc1cc[nH]c1F | 3 ± 1 |
| COC1=CC=NC1F | 7 ± 1 |

| isomer | energy |
|---|---|
| N#CN(CF)CBSCO | 0 |
| N#CN(CO)CBSCF | 1 ± 1 |
| N=C1C(O)[S+](CF)[BH-]2CN21 | 18 ± 1 |
| N#CN1C[BH-]1[S+](CO)CF | 22 ± 1 |

| isomer | energy |
|---|---|
| NN1COC(O)C1 | 0 |
| NN(CO)CC=O | 5 ± 1 |
| [NH3+]N([CH-]O)CC=O | 77 ± 1 |

| isomer | energy |
|---|---|
| CC1=CC12CCCO2 | 0 |
| CC1=CC1CCC=O | 4 ± 1 |
| CC1C=C1CCC=O | 4 ± 1 |
| CC1=C2CCCOC12 | 4 ± 1 |
| C=CCC1=C(C)C1O | 8 ± 1 |

| isomer | energy |
|---|---|
| CCC(C)(ON)SC#CN | 0 |
| CCC(C)(ON)S[C]C=N | 26 ± 1 |
| CCC(C)(O[NH-])[S+]=C=CN | 42 ± 2 |